Substituent effects on [R]N(N)C(=O)O (loss of carbon dioxide), computed (electronic energies, gas phase; products apart; closed-shell steps only; lowest routes found; from a machine-learned potential, ±0.6 kcal/mol)

R = methyl: CN(N)C(=O)O → CNN.O=C=O

R,barrier relative to R = H / kcal/mol,reaction energy / kcal/mol
isopropyl,-4,5
H,0,5
trifluoromethoxy,-2,-10
methyl,-5,5
difluoromethyl,1,-2
(R = H: 44 kcal/mol)